Calculated relative energies of isomers, kcal/mol (gas phase, electronic energies; best shapes found; from a machine-learned potential, ±0.5 kcal/mol)

isomer,energy
C/N=C/C(F)OC,0.0
CN/C=C(/F)OC,9.2
C[NH+]1[CH-]C(F)OC1,40.8